Computed reactant, transition state and product (gas phase, electronic energies; ±3 kJ/mol)

FC(F)(Br)CC1CC1 → Br.FC(F)=CC1CC1 (loss of hydrogen bromide)

15
reactant, positions in Å
F -1.83 -1.68 0.91
C -0.99 -0.82 1.52
F -1.63 -0.39 2.62
Br 0.56 -1.83 2.10
C -0.66 0.34 0.62
C -0.03 -0.05 -0.68
C 0.69 1.01 -1.47
C 1.47 -0.09 -0.81
H -0.00 1.01 1.18
H -1.61 0.85 0.46
H -0.58 -0.78 -1.26
H 0.59 0.99 -2.55
H 0.75 1.99 -1.04
H 1.91 -0.86 -1.43
H 2.04 0.16 0.07

15
transition state, 225 kJ/mol above the reactant
F -0.62 -1.99 1.14
C -1.02 -0.82 1.41
F -1.74 -0.77 2.46
Br 1.43 0.06 2.69
C -0.79 0.31 0.58
C -0.35 0.05 -0.82
C 0.71 0.94 -1.40
C 1.05 -0.48 -1.06
H 0.13 0.65 1.23
H -1.56 1.06 0.75
H -1.12 -0.29 -1.50
H 0.62 1.22 -2.44
H 1.11 1.71 -0.75
H 1.18 -1.18 -1.87
H 1.66 -0.64 -0.18

15
product, +95 kJ/mol relative to the reactant
F -0.70 -2.05 1.09
C -1.18 -0.84 1.26
F -1.76 -0.75 2.44
Br 1.98 0.94 2.58
C -1.11 0.15 0.39
C -0.48 0.03 -0.95
C 0.74 0.85 -1.28
C 0.86 -0.63 -1.11
H 0.77 0.66 1.89
H -1.59 1.07 0.68
H -1.17 -0.10 -1.77
H 0.81 1.27 -2.27
H 1.15 1.48 -0.49
H 1.02 -1.23 -1.99
H 1.35 -1.00 -0.22

Changing bonds at start, saddle and product (Å; atoms numbered as listed): C2–Br4 1.94, 2.91, 3.87; C5–H9 1.09, 1.18, 2.46; Br4–H9 3.04, 2.04, 1.42


CO[C@@](C)(C(C)C)[C@H](O)F → COC(C)(C=O)C(C)C.F (loss of hydrogen fluoride)

25
reactant, positions in Å
C 1.91 0.99 1.19
O 0.68 0.99 0.49
C 0.13 -0.28 0.17
C -0.12 -1.11 1.43
C -1.20 0.01 -0.56
C -2.22 0.63 0.39
C -1.04 0.90 -1.79
C 1.12 -1.09 -0.69
O 1.62 -0.34 -1.74
F 0.46 -2.20 -1.19
H 1.82 0.50 2.16
H 2.16 2.04 1.35
H 2.71 0.53 0.62
H -0.77 -1.95 1.20
H -0.59 -0.50 2.19
H 0.81 -1.51 1.84
H -1.58 -0.96 -0.88
H -2.50 -0.04 1.20
H -3.13 0.87 -0.16
H -1.83 1.55 0.82
H -0.59 1.85 -1.51
H -0.43 0.45 -2.55
H -2.03 1.10 -2.21
H 1.93 -1.49 -0.08
H 2.34 -0.83 -2.14

25
transition state, 184 kJ/mol above the reactant
C 1.87 1.30 1.10
O 0.69 1.11 0.34
C 0.22 -0.20 0.21
C 0.17 -0.96 1.55
C -1.19 -0.12 -0.44
C -2.22 0.40 0.56
C -1.17 0.77 -1.68
C 1.09 -1.04 -0.69
O 2.12 -0.54 -1.26
F 0.65 -1.58 -2.56
H 1.72 1.06 2.15
H 2.13 2.35 1.00
H 2.70 0.70 0.71
H -0.41 -1.87 1.44
H -0.31 -0.33 2.30
H 1.16 -1.22 1.91
H -1.45 -1.13 -0.74
H -2.39 -0.28 1.39
H -3.17 0.54 0.05
H -1.91 1.37 0.96
H -0.94 1.80 -1.41
H -0.44 0.41 -2.41
H -2.15 0.74 -2.15
H 0.97 -2.11 -0.62
H 1.93 -1.08 -2.15

25
product, -8 kJ/mol relative to the reactant
C 1.84 1.28 1.09
O 0.59 1.15 0.43
C 0.10 -0.15 0.25
C 0.16 -1.00 1.52
C -1.34 -0.02 -0.28
C -2.27 0.58 0.77
C -1.39 0.80 -1.56
C 0.89 -0.89 -0.82
O 1.84 -0.44 -1.42
F 2.70 -2.27 -3.08
H 1.75 1.04 2.15
H 2.13 2.32 0.98
H 2.60 0.65 0.63
H -0.39 -1.93 1.37
H -0.29 -0.46 2.35
H 1.19 -1.26 1.79
H -1.68 -1.04 -0.50
H -2.37 -0.06 1.65
H -3.26 0.72 0.35
H -1.89 1.55 1.09
H -1.07 1.82 -1.37
H -0.76 0.39 -2.34
H -2.41 0.82 -1.94
H 0.54 -1.92 -1.02
H 2.47 -1.55 -2.53

Changing bonds at start, saddle and product (Å; atoms numbered as listed): C8–F10 1.39, 2.00, 3.21; O9–H25 0.96, 1.06, 1.69; F10–H25 2.52, 1.43, 0.94